Calculated reaction path (gas phase, electronic energies; ±0.8 kcal/mol)

N[C@@](Cl)(OCO)[C@@H](CO)CS → [Cl-].[NH2+]=C(OCO)C(CO)CS (dissociation)

Start (Å)
N 0.11 -1.21 1.47
C 0.44 -0.56 0.27
Cl 2.19 -1.17 -0.31
O -0.42 -0.82 -0.76
C -0.69 -2.17 -1.12
O -1.52 -2.82 -0.20
C 0.56 0.95 0.43
C 1.11 1.68 -0.80
O 2.50 1.92 -0.72
C -0.78 1.54 0.91
S -2.08 1.52 -0.37
H 0.85 -1.13 2.15
H -0.17 -2.17 1.34
H -1.14 -2.10 -2.10
H 0.24 -2.73 -1.16
H -2.36 -2.36 -0.19
H 1.27 1.11 1.25
H 0.64 2.66 -0.86
H 0.85 1.13 -1.71
H 2.94 1.07 -0.76
H -0.60 2.58 1.17
H -1.13 1.00 1.78
H -2.72 2.60 0.09

Saddle point (Å), 7.6 kcal/mol above the start
N -0.06 -1.25 1.23
C -0.02 -0.41 0.24
Cl 2.86 -0.98 0.75
O -0.36 -0.74 -0.96
C -0.16 -2.12 -1.35
O -1.07 -2.97 -0.74
C 0.33 1.03 0.49
C 0.88 1.71 -0.76
O 1.91 1.01 -1.39
C -0.86 1.78 1.09
S -2.31 1.74 -0.02
H 0.60 -1.07 1.99
H -0.30 -2.22 1.05
H -0.25 -2.10 -2.43
H 0.85 -2.40 -1.02
H -1.93 -2.86 -1.15
H 1.12 0.99 1.24
H 1.21 2.71 -0.45
H 0.08 1.84 -1.49
H 2.41 0.49 -0.73
H -0.56 2.81 1.26
H -1.14 1.34 2.04
H -3.18 2.17 0.89

Product (Å), -2.9 kcal/mol from the start
N 0.72 -1.46 0.73
C 0.02 -0.53 0.19
Cl 3.03 -0.30 2.02
O -0.89 -0.74 -0.74
C -0.91 -2.02 -1.40
O -1.26 -3.05 -0.55
C 0.23 0.90 0.57
C 1.13 1.54 -0.50
O 2.20 0.71 -0.85
C -1.05 1.67 0.85
S -2.14 1.93 -0.60
H 1.57 -1.15 1.34
H 0.56 -2.43 0.50
H -1.60 -1.88 -2.22
H 0.10 -2.22 -1.76
H -2.20 -3.02 -0.37
H 0.81 0.87 1.50
H 1.47 2.50 -0.10
H 0.56 1.73 -1.41
H 2.70 0.49 -0.04
H -0.75 2.66 1.21
H -1.62 1.18 1.64
H -2.60 3.12 -0.20

Bond lengths, start to saddle to product (Å; atoms in order): C2–Cl3 1.93, 2.98, 3.53